[R]CS(=O)(=O)Cl with hydrogen cyanide (addition): calculated barriers against R (electronic energies, gas phase; relative to separate molecules; closed-shell steps only; lowest routes found; ±3 kJ/mol)

R = isopropenyl: C#N.C=C(C)CS(=O)(=O)Cl → C=C(C)C=S(=O)(Cl)OC=N

| R | barrier (kJ/mol) | reaction energy (kJ/mol) |
|---|---|---|
| formyl | 196 | 144 |
| carboxy | 199 | 141 |
| ethynyl | 205 | 158 |
| methoxycarbonyl | 208 | 145 |
| dihydroxyboryl | 213 | 162 |
| isopropenyl | 224 | 172 |
| H | 231 | 185 |
| cyclopropyl | 232 | 184 |
| allyl | 234 | 185 |
| propargyl | 235 | 189 |
| ethyl | 239 | 187 |
| trifluoromethoxy | 252 | 201 |
| hydroxymethyl | 258 | 188 |
| carboxymethyl | 259 | 188 |